[1,3] shift of a group: 4 computed examples (gas phase, no zero-point energy; from a machine-learned potential)

(barrier, reaction energy; kcal/mol)
Cl/C(=[O+]\[BH-]1C2PC(Cl)C12)C1CO1 | Cl[C@H]1P[C@H]2[C@@H]1BO[C@@]2(Cl)[C@@H]1CO1 | 21 ± 1 | -59 ± 1
CC#CSCN | CC(=C=S)CN | 39 ± 1 | -10 ± 1
ClCC(Br)c1ccco1 | ClC/C=C1/OC=CC1Br | 44 ± 2 | +16 ± 1
CCC1=C=CC(O)CC1=O | C#C[C@]1(CC)C(=O)C[C@@H]1O | 48 ± 2 | -1 ± 1